Computed reactions, easiest found (electronic energies, gas phase; products apart; ±0.8 kcal/mol)

{"reactant": "C=CC(CC1=C(F)CC1)SC", "reactions_kcal_mol": [{"product": "C=CC(CC(=C)C(=C)F)SC", "reaction_energy": -7.5, "barrier": 38.4, "type": "ring opening"}, {"product": "C/C=C/CC1=C(F)CC1.C=S", "reaction_energy": 25.4, "barrier": 42.5}, {"product": "CS[C@H]1CC2=C(F)C[C@@H]2[C@@H]1C", "reaction_energy": -6.1, "barrier": 99.1}]}